Loss of isocyanic acid, calculated barrier and reaction energy (electronic energies, gas phase; products apart; closed-shell steps only; from a machine-learned potential, ±2 kJ/mol)

(barrier, reaction energy; kJ/mol)
N#COC1(F)CC1 | FC1=CC1.N=C=O | 224 | 94
CCC(C)(Br)OC#N | C=C(Br)CC.N=C=O | 145 | -21
N=COC(N)(CN)C(=O)F | N=C=O.NC/C(N)=C(/O)F | 227 | 46
CCC(C)(Br)OC#N | C/C=C(\C)Br.N=C=O | 147 | -26
C[C@H]1OC(=N)O[C@@H]1C=N | CCC(=O)C=N.N=C=O | 326 | -4